[1,6] hydrogen shift, calculated barrier (gas phase, no zero-point energy; closed-shell steps only; ±3 kJ/mol)

(barrier; kJ/mol)
C=C(O)N(CN)/N=C\O>>C/C(O)=[N+](CN)\N=C/[O-]  66
C=C(Cl)C(=O)C#CC1NCO1>>C/C(Cl)=C(/[O-])C#CC1=[NH+]CO1  223
C=C(C)/N=C(/SC)N(C)S>>CS/C(N=C(C)C)=[N+](\C)[S-]  100
C#CS/N=C(\N)PCCl>>C=[C-]/[S+]=N\C(=N)PCCl  142
C=CN(C#CC)COC>>C=C=[C-]/[N+](=C\C)COC  269